Loss of methane: 10 computed examples (gas phase, electronic energies; products apart; closed-shell steps only; from a machine-learned potential)

(reaction energy, barrier; kcal/mol)
C/C=C(/C)NCC(C)=O>>C.C/C=C(/C)NC=C=O  33 ± 1  91 ± 1
CC(OCP)N(C)CN>>C.CC1OCPN1CN  -12 ± 1  98 ± 1
CS/C(C)=C(\S)CN>>C.CC(=S)C(=S)CN  12 ± 1  58 ± 1
CCOC(C)PC>>C.CCO/C=P\C  16 ± 1  95 ± 1
C/C=C(/C)NCC(C)=O>>C.CC=C=NCC(C)=O  27 ± 1  106 ± 2
CCOC(C)PC>>C.CCO/C=P/C  15 ± 1  86 ± 2
CCCC(C)(N)[SiH2]N>>C.CCCC(=N)[SiH2]N  15 ± 1  81 ± 2
Cc1ccc(NC(C)[SiH3])o1>>C.Cc1ccc(/N=C/[SiH3])o1  13 ± 1  80 ± 2
CC(N)[SiH](C)C>>C.C[SiH](C)C=N  18 ± 1  79 ± 2
CC(=O)O/C=C(\C)S>>C.CC(=O)OC=C=S  30 ± 1  81 ± 1